Loss of methane: 25 computed examples (gas phase, electronic energies; products apart; closed-shell steps only)

barrier, reaction energy in kcal/mol
- CC(S)C(C)(C)OCN=O → C.CC(C)(C=S)OCN=O: 93.4 ± 2.1, 22.1 ± 0.7
- CCNC(C)(CC)OC → C.CC/N=C(\CC)OC: 87.7 ± 0.6, 4.7 ± 0.6
- CC[Si](C)(CC)OCO → C.C/C=[Si](\CC)OCO: 95.1 ± 0.6, 53.6 ± 0.6
- CC(=O)NCCCO → C.O=C=NCCCO: 90.9 ± 0.6, 20.6 ± 0.6
- CCC/C=C(/O)SC → C.CC/C=C/C(O)=S: 63.2 ± 0.6, -0.2 ± 0.6
- CNC(=O)COC(C)=O → C.CN1C(=O)COC1=O: 94.8 ± 0.6, -1.4 ± 0.6
- CC(=O)NCc1ccc(C(F)(F)F)cc1 → C.O=C=NCc1ccc(C(F)(F)F)cc1: 86.3 ± 1.1, 17.4 ± 1.1
- CCC[C@@H](S)[C@H](F)C(C)=O → C.CCC[C@H]1SC(=O)[C@H]1F: 80.4 ± 0.8, 10.7 ± 0.7
- CC1=CCC[Si]1(C)C → C.CC1=CCC=[Si]1C: 93.8 ± 0.6, 50.1 ± 0.6
- COC(=O)CNC(C)=O → C.COC(=O)CN=C=O: 88.2 ± 0.6, 17.3 ± 0.6
- CC(=O)NCC(F)(F)F → C.O=C=NCC(F)(F)F: 86.4 ± 0.6, 18.0 ± 0.6
- CC(=O)NC[Si](C)(C)C → C.C[Si](C)(C)CN=C=O: 85.1 ± 0.6, 16.1 ± 0.6
- CP/C(Br)=C\CO → C.O/C=C\C(=P)Br: 78.6 ± 2.1, 14.7 ± 0.5
- CC(=O)NCCc1ccccc1 → C.O=C=NCCc1ccccc1: 87.5 ± 0.8, 16.0 ± 0.8
- CC1=CCC[Si]1(C)C → C.C=[Si]1CCC=C1C: 93.1 ± 0.6, 49.7 ± 0.6
- COCCC(Cl)CCSS → C.O=CCC(Cl)CCSS: 90.0 ± 2.1, -0.1 ± 0.7
- BN/C=C(/C)C(C)C → BN=C/C(C)=C\C.C: 82.8 ± 0.6, 23.2 ± 0.6
- CCNC(C)=O → C.CCN=C=O: 85.9 ± 0.4, 15.5 ± 0.4
- CC(=O)CNC(=O)CC(C)C → C.CC(C)CC(=O)NC=C=O: 95.0 ± 0.8, 32.2 ± 0.8
- COCCNC(C)=O → C.COCCN=C=O: 88.0 ± 0.6, 16.1 ± 0.6
- CO[C@@H](Br)[C@@](C)(S)C(C)C → C.CC(C)C(C)(S)C(=O)Br: 85.8 ± 2.1, -8.4 ± 0.7
- C/C(N)=C(\C)C(C)O → C.C/C(N)=C(\C)C=O: 80.2 ± 0.6, -1.0 ± 0.6
- CC(=O)NCP(C)C → C.CP(C)CN=C=O: 85.3 ± 0.6, 16.6 ± 0.6
- C=NC/C(CS)=C(\C)S → C.C=NCC(=C=S)CS: 100.6 ± 0.7, 22.3 ± 0.6
- CC(=O)NCc1cccs1 → C.O=C=NCc1cccs1: 86.3 ± 0.7, 16.9 ± 0.7